Calculated reactions, lowest barriers found (gas phase, no zero-point energy; reactants and products apart; closed-shell steps only)

Start: CC[C@]12CO[C@@]1(C)C2
* C=C(CC)CC(C)=O, ΔE = -34.5 ± 0.3 kcal/mol   activation energy 39.9 ± 2.0 kcal/mol
* CCC1(C(C)=O)CC1, ΔE = -29.9 ± 0.3 kcal/mol   activation energy 63.6 ± 0.3 kcal/mol
* CCC1(CO)C=C1C, ΔE = 11.4 ± 0.3 kcal/mol   activation energy 66.6 ± 0.3 kcal/mol
* C=C1CC1(CC)CO, ΔE = -0.1 ± 0.3 kcal/mol   activation energy 71.9 ± 0.3 kcal/mol
* C=O.CCC1=C(C)C1, ΔE = 29.7 ± 0.3 kcal/mol   activation energy 73.2 ± 2.1 kcal/mol

Start: C[C@H]1C[C@]2(C=S)CC[C@]12C
* C=CC.CC1=C(C=S)CC1, ΔE = 20.1 ± 0.7 kcal/mol   activation energy 69.4 ± 2.1 kcal/mol

Start: O=C=C(N=S)[SiH]1CC1
* O=C=C=NS[SiH]1CC1, ΔE = 5.7 ± 0.6 kcal/mol   activation energy 15.2 ± 0.6 kcal/mol
* O=C1CC[SiH]2SN=C12, ΔE = -36.7 ± 0.6 kcal/mol   activation energy 19.2 ± 0.6 kcal/mol
* O=C(C#[N+][S-])[SiH]1CC1, ΔE = -0.2 ± 0.6 kcal/mol   activation energy 39.3 ± 2.1 kcal/mol

Start: N#CC1=CCS1.O/C(Cl)=C(\F)Br
* N=C(C1=CCS1)C(F)(Br)C(=O)Cl, ΔE = -29.5 ± 0.8 kcal/mol   activation energy 18.4 ± 0.8 kcal/mol
* N#C[C@]1([C@](F)(Br)C(=O)Cl)CCS1, ΔE = -44.7 ± 0.8 kcal/mol   activation energy 19.2 ± 0.8 kcal/mol
* N#C[C@]1([C@@](F)(Br)C(=O)Cl)CCS1, ΔE = -44.9 ± 0.8 kcal/mol   activation energy 20.0 ± 0.8 kcal/mol
* N#C[C@]1([C@@](O)(Cl)[C@@H](F)Br)C=CS1, ΔE = -27.0 ± 0.8 kcal/mol   activation energy 37.2 ± 0.9 kcal/mol

Start: C=CNCC#N.NC(N)O
* C=CNCC#N.N.NC=O, ΔE = -1.5 ± 0.7 kcal/mol   activation energy 38.8 ± 0.7 kcal/mol
* C=CNCC(=N)NC(N)O, ΔE = -15.3 ± 0.7 kcal/mol   activation energy 52.9 ± 0.7 kcal/mol
* N#CCNCCOC(N)N, ΔE = -9.7 ± 0.7 kcal/mol   activation energy 63.2 ± 0.7 kcal/mol

Start: CC(F)C1C=C1.CNC1CC1=N
* C/[NH+]=C/C/C([NH-])=C/C=C\C(C)F, ΔE = -40.3 ± 0.8 kcal/mol   activation energy 47.8 ± 0.9 kcal/mol